Lowest calculated barriers found (electronic energies, gas phase; reactants and products apart; closed-shell steps only)

**CN[C@H](C)[C@H]1OCS1**
* C=S.CNC(C)C=O, reaction energy 9 ± 1 kcal/mol, Ea = 36 ± 1 kcal/mol
* C=O.CNC(C)C=S, reaction energy 11 ± 1 kcal/mol, Ea = 42 ± 1 kcal/mol
* C=CC1OCS1.CN, reaction energy 21 ± 1 kcal/mol, Ea = 70 ± 1 kcal/mol

* * *

**C=C[C@H](F)C[C@@H](F)C=C**
* FC1=CCCCC(F)C1, reaction energy -20 ± 1 kcal/mol, Ea = 52 ± 1 kcal/mol

* * *

**O=CN(CCl)N1CC1**
* C=CNN(C=O)CCl, reaction energy -18 ± 1 kcal/mol, Ea = 56 ± 1 kcal/mol
* C1=NC1.O/C=N/CCl, reaction energy 16 ± 1 kcal/mol, Ea = 56 ± 1 kcal/mol
* C=NCO/C=N/CCl, reaction energy -18 ± 1 kcal/mol, Ea = 63 ± 1 kcal/mol
* C1=NC1.O/C=N\CCl, reaction energy 17 ± 1 kcal/mol, Ea = 71 ± 1 kcal/mol
* O=CN([CH-]Cl)[NH+]1CC1, reaction energy 72 ± 1 kcal/mol, Ea = 74 ± 1 kcal/mol

* * *

**CC[SiH2]C(C)=C=CNO**
* CC#CC=N.CC[SiH2]O, reaction energy -47 ± 1 kcal/mol, Ea = 40 ± 1 kcal/mol
* CC[SiH2]/C(C)=C\C=N\O, reaction energy -27 ± 1 kcal/mol, Ea = 48 ± 1 kcal/mol
* CC[SiH2]/C(C)=C\C=[NH+]\[O-], reaction energy -17 ± 1 kcal/mol, Ea = 65 ± 1 kcal/mol
* CC[SiH2]C(C)=C=C=N.O, reaction energy -20 ± 1 kcal/mol, Ea = 70 ± 1 kcal/mol

* * *

**CS/C=C(\C)O.OB1NC1F**
* CSC[C@](C)(O)N1B(O)[C@H]1F, reaction energy -19 ± 1 kcal/mol, Ea = 41 ± 1 kcal/mol

* * *

**C=C[C@H](CC)C[C@@H](Br)C=C**
* CCC1=CC[C@H](C)[C@H](Br)C1, reaction energy -27 ± 1 kcal/mol, Ea = 52 ± 1 kcal/mol
* CC[C@@H]1CC(Br)=CC[C@@H]1C, reaction energy -23 ± 1 kcal/mol, Ea = 54 ± 1 kcal/mol
* C=C.C=CC(Br)C/C=C/C, reaction energy 25 ± 1 kcal/mol, Ea = 60 ± 1 kcal/mol
* C=C[C@H](Br)C[C@H]1CC[C@H]1C, reaction energy 3 ± 1 kcal/mol, Ea = 77 ± 2 kcal/mol
* C=CC(CC)CC/C=C\Br, reaction energy 2 ± 1 kcal/mol, Ea = 81 ± 2 kcal/mol
* C=C1[C@H](CC)C[C@@H](Br)[C@@H]1C, reaction energy -20 ± 1 kcal/mol, Ea = 96 ± 1 kcal/mol